Easiest reactions found, calculated (gas phase, electronic energies; products apart; from a machine-learned potential)

From CC[C@H]1C[C@]1(C)[C@H](Br)CC
→ Br.C/C=C/[C@@]1(C)C[C@@H]1CC: ΔE = 22.9 ± 0.7 kcal/mol; barrier 52.6 ± 0.7 kcal/mol
→ C=C(CC)[C@H](C)[C@H](Br)CC: ΔE = -3.0 ± 0.7 kcal/mol; barrier 76.7 ± 2.1 kcal/mol
→ CC/C(Br)=C(\C)C(C)CC: ΔE = -4.6 ± 0.7 kcal/mol; barrier 83.4 ± 2.2 kcal/mol